Computed reactant, transition state and product (gas phase, electronic energies; machine-learned potential, ±3 kJ/mol)

C=C1CC(C)(NC)CC1=S → C=C(C)C(=S)C/C(C)=N/C

Reactant (Å):
C -1.48 -2.54 0.65
C -1.24 -1.26 0.33
C -0.39 -0.75 -0.79
C 0.05 0.66 -0.31
C 0.46 1.57 -1.45
N 1.11 0.61 0.70
C 2.40 0.09 0.26
C -1.21 1.13 0.42
C -1.76 -0.10 1.09
S -2.71 -0.13 2.41
H -1.05 -3.35 0.08
H -2.11 -2.78 1.50
H -0.99 -0.64 -1.70
H 0.45 -1.40 -1.03
H 1.28 1.15 -2.02
H -0.38 1.72 -2.13
H 0.77 2.54 -1.06
H 0.79 0.08 1.50
H 2.35 -0.89 -0.23
H 3.05 -0.01 1.13
H 2.87 0.79 -0.43
H -1.03 1.95 1.11
H -1.95 1.46 -0.32

Transition state (Å), 240 kJ/mol above it:
C -0.49 -1.94 1.12
C -1.31 -1.22 0.22
C -1.10 -1.12 -1.13
C 0.13 0.86 -0.14
C 0.62 1.51 -1.40
N 0.94 0.29 0.72
C 2.29 -0.04 0.29
C -1.25 1.22 0.39
C -1.97 -0.04 0.85
S -3.19 -0.06 1.90
H 0.08 -2.78 0.73
H -0.81 -2.01 2.15
H -1.72 -0.47 -1.73
H -0.50 -1.85 -1.64
H 1.33 0.87 -1.93
H -0.21 1.74 -2.06
H 1.14 2.44 -1.16
H 0.41 -0.69 1.18
H 2.30 -0.66 -0.61
H 2.78 -0.59 1.10
H 2.86 0.86 0.10
H -1.21 1.94 1.20
H -1.84 1.66 -0.42

Product (Å), at +45 kJ/mol:
C -1.27 -2.84 1.21
C -1.14 -1.66 0.29
C -0.84 -1.82 -1.01
C 0.31 1.26 -0.24
C 0.55 2.46 -1.12
N 1.21 0.56 0.33
C 2.60 0.92 0.14
C -1.14 0.89 -0.03
C -1.35 -0.31 0.85
S -1.80 -0.10 2.41
H -1.12 -3.76 0.65
H -2.26 -2.87 1.68
H -0.72 -1.00 -1.68
H -0.69 -2.82 -1.41
H 1.21 2.21 -1.94
H -0.39 2.83 -1.53
H 1.00 3.27 -0.56
H -0.54 -2.79 2.01
H 3.01 0.35 -0.70
H 3.16 0.65 1.03
H 2.77 1.98 -0.07
H -1.64 1.74 0.43
H -1.61 0.75 -1.01

Changing bonds at start, saddle and product (Å; atoms numbered as listed): C3-C4 1.55, 2.54, 3.38; N6-H18 1.01, 1.20, 4.13; C1-H18 3.57, 1.54, 1.09